Addition, calculated (gas phase, no zero-point energy; relative to separate molecules; closed-shell steps only; from a machine-learned potential)

(barrier, reaction energy; kcal/mol)
NN.O=C1C=C(Cl)C(=O)O1 → NNC1C(=O)OC(O)=C1Cl: 61.4 ± 0.7, 2.6 ± 0.7
N#CCC1=CC(=O)OC1=O.S → N#CCC1(S)CC(=O)OC1=O: 52.3 ± 0.8, -16.9 ± 0.8
Cl.O=C(O)CC1=CC(=O)OC1=O → O=C(O)C[C@@H]1C(=O)OC(=O)[C@H]1Cl: 50.7 ± 0.9, -11.6 ± 0.8
CC1=CC(=O)OC1=O.CNC → CC1=CC(=O)OC1(O)N(C)C: 27.3 ± 0.8, -8.3 ± 0.8
C=CO.C[Si](C)(C)C1=CC(=O)OC1=O → C[Si](C)(C)[C@@H]1C(=O)OC(=O)[C@H]1CC=O: 21.7 ± 1.0, -31.1 ± 1.0
CBC.COC(=O)C1=CC(=O)OC1=O → COC(=O)C1=CC(OB(C)C)OC1=O: 7.9 ± 1.0, -46.1 ± 1.0
Cl.N#CC1=CC(=O)OC1=O → N#C[C@@H]1C(=O)OC(=O)[C@H]1Cl: 52.5 ± 0.7, -8.9 ± 0.7
CN.CS(=O)(=O)C1=CC(=O)OC1=O → CNC1(O)C=C(S(C)(=O)=O)C(=O)O1: 23.1 ± 0.9, -13.1 ± 0.9
O=C1C=CC(=O)O1.OO → O=C1C=CC(O)(OO)O1: 37.1 ± 0.4, -8.2 ± 0.4
O=C1C=C(S)C(=O)O1.O=CO → O=C1C=C(SC(O)O)C(=O)O1: 34.3 ± 0.8, 1.9 ± 0.8